Calculated barriers (electronic energies, gas phase; relative to separate molecules)

# C=NC(=S)C#N.CC1=CC(O)O1
- C=NC1=C=N[C@H]2[C@H](O)O[C@@]2(C)S1: barrier 1.30 ± 0.04 eV

---

# FC[C@]12N=C[C@H]1N2
- FCc1ncc[nH]1: barrier 1.32 ± 0.03 eV
- N=C(CF)C1C=N1: barrier 1.72 ± 0.09 eV
- [CH]/N=C(\C=N)CF: barrier 1.88 ± 0.02 eV
- N=C1CN=C1CF: barrier 2.40 ± 0.09 eV
- FCC1=NCC=N1: barrier 2.48 ± 0.02 eV